Lowest calculated barriers found (gas phase, electronic energies; reactants and products apart; closed-shell steps only; machine-learned potential)

Start: CC(N)(N)O.CC(S)=C=C=O
→ CC(S)=C=C(O)OC(C)(N)N: barrier 38.7 ± 0.8 kcal/mol   ΔE -6.5 ± 0.8 kcal/mol  (addition)
→ CC(N)(N)OC(C)(S)C=C=O: barrier 44.6 ± 0.8 kcal/mol   ΔE -15.6 ± 0.8 kcal/mol  (addition)

Start: C1=C(Oc2ccccc2)CC1.C=P
→ CPC1CC=C1Oc1ccccc1: barrier 13.8 ± 0.9 kcal/mol   ΔE -30.8 ± 0.9 kcal/mol  (addition)

Start: C#[N+][O-].COc1ccc(C2=CCC2)cc1
→ COc1ccc([C@]23CC[C@H]2C=NO3)cc1: barrier 12.1 ± 1.1 kcal/mol   ΔE -48.0 ± 1.1 kcal/mol  ([3+2] cycloaddition)

Start: CN(C)c1cccnc1OS(=O)(=O)O
→ C[NH+](C)c1[c-]ccnc1OS(=O)(=O)O: barrier 63.2 ± 1.0 kcal/mol   ΔE 52.0 ± 1.0 kcal/mol  ([1,3] hydrogen shift)

Start: Sc1ccccn1
→ S=c1cccc[nH]1: barrier 28.4 ± 0.5 kcal/mol   ΔE -0.9 ± 0.5 kcal/mol  (hydrogen shift)
→ S=C1CC=CC=N1: barrier 64.5 ± 0.5 kcal/mol   ΔE 27.3 ± 0.5 kcal/mol  ([1,3] hydrogen shift)

Start: C#[N+][O-].CP(C)C1=CCC1
→ CP1(C)(C2=CCC2)C=NO1: barrier 8.3 ± 0.7 kcal/mol   ΔE -22.0 ± 0.7 kcal/mol  ([3+1] cycloaddition)
→ C#N.CP(C)(=O)C1=CCC1: barrier 35.4 ± 0.7 kcal/mol   ΔE -82.3 ± 0.7 kcal/mol  (substitution at oxygen)